Calculated start, saddle point and product (gas phase, no zero-point energy; ±0.6 kcal/mol)

C=C(C)C1(C(C)N)OCO1 → C=C(C)C(=O)C(C)N.C=O (retro-[2+2] cycloaddition)

Reactant (Å):
C 1.910 -1.395 0.983
C 1.441 -0.378 0.258
C 2.307 0.442 -0.651
C -0.017 -0.007 0.374
C -0.886 -0.398 -0.825
C -2.371 -0.344 -0.488
N -0.505 0.476 -1.931
O -0.196 1.388 0.709
C -0.670 0.944 1.974
O -0.590 -0.429 1.620
H 1.271 -1.945 1.657
H 2.949 -1.684 0.913
H 1.995 0.342 -1.688
H 2.226 1.498 -0.393
H 3.346 0.134 -0.549
H -0.610 -1.419 -1.096
H -2.949 -0.582 -1.381
H -2.647 0.661 -0.166
H -2.634 -1.049 0.297
H -1.062 0.256 -2.746
H -0.723 1.434 -1.675
H -1.690 1.268 2.184
H 0.010 1.205 2.787

Transition state (Å), 36.9 kcal/mol above it:
C 1.853 -1.093 1.393
C 1.339 -0.389 0.373
C 2.195 0.199 -0.706
C -0.140 -0.278 0.351
C -0.893 -0.398 -0.961
C -2.394 -0.475 -0.730
N -0.471 0.668 -1.858
O -0.386 1.669 0.761
C -0.441 1.124 1.932
O -0.802 -0.501 1.447
H 1.212 -1.528 2.145
H 2.919 -1.262 1.457
H 1.963 -0.229 -1.677
H 2.018 1.269 -0.785
H 3.242 0.019 -0.472
H -0.543 -1.348 -1.388
H -2.893 -0.598 -1.692
H -2.741 0.447 -0.267
H -2.663 -1.308 -0.085
H -1.009 0.614 -2.712
H -0.681 1.554 -1.410
H -1.268 1.385 2.599
H 0.488 0.880 2.455

Product (Å), at -7.7 kcal/mol:
C 2.013 -1.055 1.518
C 1.414 -0.927 0.329
C 2.143 -1.113 -0.968
C -0.050 -0.593 0.325
C -0.694 -0.203 -1.002
C -2.210 -0.254 -0.929
N -0.129 1.105 -1.343
O -1.504 2.609 1.086
C -1.089 2.073 2.085
O -0.699 -0.590 1.354
H 1.450 -0.927 2.431
H 3.066 -1.293 1.589
H 1.727 -1.946 -1.537
H 2.071 -0.218 -1.581
H 3.192 -1.331 -0.778
H -0.341 -0.911 -1.756
H -2.630 -0.021 -1.906
H -2.580 0.469 -0.206
H -2.556 -1.243 -0.629
H -0.368 1.345 -2.296
H -0.536 1.816 -0.745
H -1.765 1.739 2.883
H -0.017 1.892 2.241

Changing bonds at start, saddle and product (Å; atoms numbered as listed): C4–O8 1.45, 2.00, 3.60; C9–O10 1.42, 1.73, 2.79


CCN(C=N)C1=CN1N → CCN(C=N)C1(N)C=N1 ([1,3] shift of a group)

Reactant (Å):
C 1.412 -1.183 1.468
C 0.901 -1.179 0.039
N 0.536 0.165 -0.415
C 1.413 0.945 -1.164
N 1.246 2.136 -1.568
C -0.650 0.658 -0.017
C -1.632 1.496 0.084
N -1.735 0.145 0.772
N -2.487 -0.832 -0.017
H 1.676 -2.195 1.769
H 2.294 -0.551 1.568
H 0.639 -0.814 2.140
H 0.015 -1.803 -0.058
H 1.655 -1.553 -0.651
H 2.328 0.415 -1.411
H 0.347 2.511 -1.270
H -2.127 2.443 0.107
H -3.287 -1.076 0.554
H -2.844 -0.361 -0.847

Transition state (Å), 31.9 kcal/mol above it:
C 1.337 -1.099 1.730
C 0.825 -1.168 0.304
N 0.504 0.159 -0.228
C 1.322 0.770 -1.192
N 1.084 1.808 -1.874
C -0.675 0.678 0.086
C -1.531 1.680 0.357
N -1.639 0.494 1.052
N -2.171 -0.627 -0.697
H 1.548 -2.102 2.099
H 2.252 -0.511 1.787
H 0.590 -0.646 2.379
H -0.086 -1.761 0.236
H 1.564 -1.610 -0.362
H 2.264 0.245 -1.314
H 0.158 2.185 -1.678
H -2.162 2.483 0.027
H -2.490 -1.582 -0.874
H -2.994 -0.031 -0.755

Product (Å), at -46.2 kcal/mol:
C 1.200 -1.004 1.737
C 0.655 -1.311 0.349
N 0.252 -0.127 -0.401
C 1.209 0.656 -1.005
N 1.065 1.744 -1.654
C -1.072 0.351 -0.253
C -1.365 1.574 0.440
N -1.580 0.562 1.171
N -1.978 -0.160 -1.230
H 1.531 -1.923 2.221
H 2.054 -0.330 1.669
H 0.439 -0.538 2.357
H -0.215 -1.964 0.424
H 1.401 -1.843 -0.241
H 2.210 0.243 -0.900
H 0.083 2.005 -1.718
H -1.486 2.646 0.485
H -1.766 -1.123 -1.450
H -2.936 -0.090 -0.920

Changing bonds at start, saddle and product (Å; atoms numbered as listed): N8–N9 1.46, 2.15, 2.54; C6–N9 2.37, 2.14, 1.43


C1CCC2CN=C2C1 → C=NC1=CCCCC1 (ring opening)

Reactant (Å):
C -0.471 -1.508 -0.777
C 0.178 -1.406 0.608
C -0.331 -0.175 1.378
C -0.389 1.061 0.462
C 0.721 2.146 0.508
N 1.204 1.682 -0.833
C 0.270 0.793 -0.860
C 0.057 -0.403 -1.714
H -0.286 -2.485 -1.219
H -1.553 -1.406 -0.669
H 1.263 -1.342 0.483
H -0.021 -2.308 1.188
H 0.304 0.017 2.243
H -1.329 -0.392 1.761
H -1.396 1.472 0.400
H 1.476 1.995 1.277
H 0.388 3.183 0.514
H 1.006 -0.688 -2.169
H -0.654 -0.202 -2.518

Transition state (Å), 28.8 kcal/mol above it:
C -0.440 -1.577 -0.758
C 0.035 -1.534 0.695
C -0.533 -0.307 1.413
C -0.383 0.918 0.546
C 0.916 2.489 0.159
N 0.689 1.987 -1.103
C 0.171 0.820 -0.765
C 0.206 -0.447 -1.560
H -0.202 -2.538 -1.215
H -1.528 -1.473 -0.779
H 1.128 -1.497 0.709
H -0.260 -2.440 1.225
H -0.036 -0.163 2.373
H -1.591 -0.474 1.637
H -1.120 1.702 0.668
H 1.657 2.002 0.777
H 0.775 3.551 0.347
H 1.246 -0.696 -1.784
H -0.292 -0.290 -2.518

Product (Å), at -9.6 kcal/mol:
C -0.374 -1.610 -0.782
C -0.092 -1.756 0.708
C -0.708 -0.592 1.476
C -0.396 0.725 0.830
C 1.057 2.907 -0.415
N 0.307 2.085 -1.029
C 0.069 0.832 -0.422
C 0.277 -0.346 -1.329
H -0.015 -2.481 -1.332
H -1.455 -1.556 -0.937
H 0.990 -1.760 0.866
H -0.477 -2.703 1.086
H -0.346 -0.585 2.507
H -1.793 -0.723 1.539
H -0.600 1.632 1.387
H 1.551 2.659 0.527
H 1.212 3.893 -0.838
H 1.352 -0.501 -1.469
H -0.124 -0.089 -2.310

Changing bonds at start, saddle and product (Å; atoms numbered as listed): C4–C5 1.55, 2.08, 2.90